Calculated reactions and barriers (gas phase, no zero-point energy; products apart; closed-shell steps only; ±0.5 kcal/mol)

reactant: C#[C:1][O:2][C:3](F)(F)[Cl:4]
product: C#[C:1][Cl:4].F[C:3](F)=[O:2]
bonds: broken C1–O2, C3–Cl4; formed C1–Cl4
reaction energy: -8.6 kcal/mol
barrier: 72.1 kcal/mol

reactant: F[C:3](F)(Cl)[O:2]C#[CH:1]
product: F[C:3](F)(Cl)[CH:1]=C=[O:2]
bonds: broken O2–C3; formed C1–C3
reaction energy: -38.4 kcal/mol
barrier: 78.9 kcal/mol

reactant: C#[C:1][O:2][C:3](F)(Cl)[F:4]
product: C#[C:1][F:4].F[C:3](Cl)=[O:2]
bonds: broken C1–O2, C3–F4; formed C1–F4
reaction energy: 8.6 kcal/mol
barrier: 81.6 kcal/mol

reactant: C#[C:1][O:2][C:3](F)(F)[Cl:4]
product: C#[C:1][C:3](F)(F)[O:2][Cl:4]
bonds: broken C1–O2, C3–Cl4; formed C1–C3, O2–Cl4
reaction energy: 25.8 kcal/mol
barrier: 105.2 kcal/mol

reactant: C#[C:1][O:2][C:3](F)(Cl)[F:4]
product: C#[C:1][C:3](F)(Cl)[O:2][F:4]
bonds: broken C1–O2, C3–F4; formed C1–C3, O2–F4
reaction energy: 72.0 kcal/mol
barrier: 128.6 kcal/mol